Calculated reactions, lowest barriers found (electronic energies, gas phase; reactants and products apart; closed-shell steps only)

CCO.O=C(O)C1CN1
→ CCOC(O)(O)C1CN1: barrier 1.76 ± 0.03 eV   ΔE +0.04 ± 0.03 eV  (addition)
→ CCOC(=O)C1CN1.O: barrier 1.92 ± 0.03 eV   ΔE -0.19 ± 0.03 eV
→ C1CN1.CCOC(=O)O: barrier 3.43 ± 0.03 eV   ΔE -0.08 ± 0.03 eV

---

CC(=N)OC(O)/C=N/C(C)C
→ C=C1N[C@@H](NC(C)C)[C@@H](O)O1: barrier 2.25 ± 0.03 eV   ΔE +0.16 ± 0.03 eV
→ CC(=N)O.CC(C)/N=C/C=O: barrier 2.37 ± 0.03 eV   ΔE +0.49 ± 0.03 eV
→ CC#N.CC(C)/N=C/C(O)O: barrier 2.88 ± 0.03 eV   ΔE +0.38 ± 0.03 eV
→ C=C=N.CC(C)/N=C/C(O)O: barrier 3.52 ± 0.03 eV   ΔE +1.59 ± 0.03 eV

---

C=C/C=C/OC.CC(=O)OC1CN1
→ CO[C@@H]1C=CC[C@](C)(O[C@@H]2CN2)O1: barrier 1.40 ± 0.04 eV   ΔE -0.53 ± 0.04 eV  ([4+2] cycloaddition)

---

C1=CCC=C1.CC1CN1
→ C[C@@]1([C@H]2C=CCC2)CN1: barrier 2.39 ± 0.03 eV   ΔE -0.95 ± 0.03 eV  (addition)
→ C[C@@]1([C@@H]2C=CCC2)CN1: barrier 2.40 ± 0.03 eV   ΔE -0.97 ± 0.03 eV  (addition)
→ C[C@@H]1N[C@H]1[C@@H]1C=CCC1: barrier 2.42 ± 0.03 eV   ΔE -0.95 ± 0.03 eV  (addition)
→ C[C@@H]1N[C@H]1[C@H]1C=CCC1: barrier 2.43 ± 0.03 eV   ΔE -0.94 ± 0.03 eV  (addition)

---

C=C=C1NC=C1CC
→ C=C=C=C(C=N)CC: barrier 1.23 ± 0.02 eV   ΔE -0.67 ± 0.02 eV  (ring opening)
→ C=CC1=C(CC)C=N1: barrier 2.84 ± 0.02 eV   ΔE +0.19 ± 0.02 eV  ([1,5] hydrogen shift)
→ C=C=C1NCC12CC2: barrier 3.47 ± 0.09 eV   ΔE +0.20 ± 0.02 eV
→ C#CC1=C(CC)CN1: barrier 3.63 ± 0.03 eV   ΔE -0.12 ± 0.02 eV  ([1,5] hydrogen shift)

---

COC1CN1.NO
→ CO.NOC1CN1: barrier 2.94 ± 0.02 eV   ΔE -0.01 ± 0.02 eV
→ C[NH2+][O-].OC1CN1: barrier 2.99 ± 0.02 eV   ΔE +0.60 ± 0.02 eV

---

CNC1=NCCC(CN)C1
→ CN[C@@]12C[C@@H](CCN1)CN2: barrier 2.36 ± 0.03 eV   ΔE +0.26 ± 0.03 eV
→ CN=C=NCCC(C)CN: barrier 4.18 ± 0.03 eV   ΔE +0.97 ± 0.03 eV
→ C=N/C(=C\C(C)CN)NC: barrier 4.72 ± 0.03 eV   ΔE +1.29 ± 0.03 eV

---

C=[N+](C)[O-].ClC1CN1
→ CN(CCl)OCC=N: barrier 1.42 ± 0.02 eV   ΔE -1.27 ± 0.02 eV
→ CN(O)CC1(Cl)CN1: barrier 1.71 ± 0.02 eV   ΔE -0.95 ± 0.03 eV  (addition)
→ CN1CNCC(Cl)O1: barrier 2.26 ± 0.09 eV   ΔE -1.95 ± 0.02 eV

---

CCC(C#CCl)NSC
→ C=C.CSNC=C=CCl: barrier 2.43 ± 0.03 eV   ΔE +0.79 ± 0.03 eV  (loss of ethylene)
→ CCC1NSC/C1=C/Cl: barrier 2.62 ± 0.09 eV   ΔE -1.65 ± 0.03 eV
→ C/C=C/C#CCl.CSN: barrier 3.34 ± 0.03 eV   ΔE +0.63 ± 0.03 eV

---

C=C(C)C1CN1.CN
→ CNC(C)(C)C1CN1: barrier 2.26 ± 0.02 eV   ΔE -0.80 ± 0.02 eV  (addition)
→ CNC[C@@H](C)[C@@H]1CN1: barrier 2.30 ± 0.03 eV   ΔE -0.77 ± 0.02 eV  (addition)
→ C=C(C)C(N)CNC: barrier 2.57 ± 0.02 eV   ΔE -1.31 ± 0.02 eV

---

C=CC/C(=C\C)OCO
→ C=CCC(=O)CC.C=O: barrier 1.46 ± 0.02 eV   ΔE +0.12 ± 0.02 eV  (loss of formaldehyde)
→ C=C[C@@]1(OCO)C[C@H]1C: barrier 1.92 ± 0.02 eV   ΔE +0.37 ± 0.02 eV
→ C=CC/C(O)=C\C.C=O: barrier 2.10 ± 0.02 eV   ΔE +0.64 ± 0.02 eV  (loss of formaldehyde)
→ C[C@@H]1C[C@@H]2C[C@@]21OCO: barrier 2.87 ± 0.09 eV   ΔE +0.51 ± 0.02 eV
→ C/C=C1\CCCOCO1: barrier 3.04 ± 0.02 eV   ΔE -0.43 ± 0.02 eV

---

C[C@@]1(N)C[C@@H]1F
→ C=CC(C)=N.F: barrier 1.41 ± 0.02 eV   ΔE -0.26 ± 0.02 eV  (loss of hydrogen fluoride)
→ C=C(F)C(C)N: barrier 2.50 ± 0.02 eV   ΔE -0.49 ± 0.02 eV
→ C/C(N)=C(\C)F: barrier 2.70 ± 0.02 eV   ΔE -0.73 ± 0.02 eV
→ C=C1CC1F.N: barrier 3.21 ± 0.02 eV   ΔE +1.25 ± 0.02 eV  (loss of ammonia)
→ CC1(N)C=C1.F: barrier 3.33 ± 0.02 eV   ΔE +1.46 ± 0.02 eV  (loss of hydrogen fluoride)